Computed reactant, transition state and product (gas phase, electronic energies; ±0.6 kcal/mol)

C[C@H]1[C@@H](F)C=C(Br)[C@@H]1N → CC1C=CC(Br)=C1N.F (loss of hydrogen fluoride)

Reactant (Å):
C -0.398 -1.760 0.831
C 0.259 -0.442 0.468
C 1.361 -0.554 -0.590
F 1.058 -1.558 -1.520
C 1.335 0.773 -1.286
C 0.196 1.397 -0.998
Br -0.357 3.039 -1.714
C -0.705 0.630 -0.069
N -1.231 1.463 1.004
H -1.160 -1.611 1.596
H -0.868 -2.211 -0.041
H 0.330 -2.469 1.223
H 0.723 0.003 1.350
H 2.328 -0.825 -0.168
H 2.094 1.109 -1.974
H -1.493 0.159 -0.672
H -1.853 0.916 1.586
H -1.790 2.214 0.614

Transition state (Å), 53.9 kcal/mol above it:
C -0.062 -1.617 1.211
C 0.463 -0.341 0.596
C 1.364 -0.438 -0.568
F -0.350 -1.334 -1.631
C 1.379 0.758 -1.273
C 0.222 1.426 -0.907
Br -0.300 3.078 -1.573
C -0.606 0.624 -0.047
N -1.601 1.193 0.787
H -0.767 -1.378 2.006
H -0.549 -2.219 0.450
H 0.756 -2.187 1.650
H 0.958 0.282 1.350
H 1.991 -1.290 -0.783
H 2.030 1.026 -2.087
H -0.878 -0.221 -0.860
H -2.490 0.729 0.690
H -1.728 2.183 0.632

Product (Å), at -1.3 kcal/mol:
C -0.168 -1.620 0.939
C 0.584 -0.301 0.773
C 1.682 -0.352 -0.258
F -1.658 -0.733 -2.023
C 1.500 0.614 -1.174
C 0.277 1.347 -0.838
Br -0.372 2.842 -1.769
C -0.277 0.840 0.289
N -1.362 1.300 0.993
H -0.956 -1.533 1.688
H -0.619 -1.924 -0.004
H 0.514 -2.402 1.269
H 1.010 -0.001 1.737
H 2.474 -1.084 -0.243
H 2.114 0.830 -2.033
H -1.075 -0.097 -1.679
H -1.890 0.595 1.481
H -1.946 1.951 0.493

Changing bonds at start, saddle and product (Å; atoms numbered as listed): C3–F4 1.40, 2.21, 3.80; C8–H16 1.10, 1.20, 2.32; F4–H16 3.19, 1.45, 0.93


C=C(SC(C)=O)C(O)O → C=C(C=O)SC(C)=O.O (loss of water)

Reactant (Å):
C -1.565 1.635 -0.513
C -0.356 1.105 -0.330
S 0.188 -0.216 -1.375
C -0.052 -1.619 -0.304
C 0.373 -2.913 -0.938
O -0.493 -1.538 0.817
C 0.642 1.623 0.679
O 1.136 0.622 1.516
O 0.011 2.644 1.409
H -2.235 1.239 -1.260
H -1.881 2.472 0.091
H 1.456 -2.996 -0.853
H 0.110 -2.944 -1.993
H -0.092 -3.737 -0.404
H 1.516 2.017 0.153
H 0.422 -0.005 1.692
H 0.592 2.842 2.148

Transition state (Å), 42.1 kcal/mol above it:
C -1.555 1.695 -0.574
C -0.342 1.172 -0.398
S 0.200 -0.182 -1.400
C 0.034 -1.546 -0.281
C 0.393 -2.865 -0.904
O -0.322 -1.436 0.874
C 0.629 1.815 0.563
O 0.880 0.794 1.773
O 0.168 2.783 1.324
H -2.253 1.277 -1.284
H -1.827 2.563 0.011
H 1.478 -2.923 -0.996
H -0.036 -2.955 -1.900
H 0.041 -3.666 -0.262
H 1.628 1.922 0.126
H 0.269 0.031 1.687
H 0.389 1.749 2.176

Product (Å), at 5.8 kcal/mol:
C -1.695 1.514 -0.271
C -0.399 1.327 -0.534
S 0.174 -0.031 -1.503
C -0.147 -1.413 -0.417
C 0.381 -2.705 -0.976
O -0.708 -1.324 0.646
C 0.636 2.261 0.008
O 1.140 0.353 2.079
O 0.349 3.277 0.591
H -2.455 0.848 -0.651
H -1.986 2.352 0.348
H 1.398 -2.838 -0.610
H 0.403 -2.690 -2.063
H -0.234 -3.525 -0.614
H 1.679 1.964 -0.167
H 0.329 -0.144 1.925
H 0.913 1.002 2.746

Changing bonds at start, saddle and product (Å; atoms numbered as listed): C7–O8 1.39, 1.60, 2.86; O9–H17 0.96, 1.36, 3.18; O8–H17 2.37, 1.15, 0.96